Calculated reactions, lowest barriers found (gas phase, no zero-point energy; reactants and products apart; closed-shell steps only)

Reactions of CC(=O)[C@]1(CO)C[C@@H]1F
- C/C(O)=C1\CC1F.C=O: activation energy 50.2 ± 0.6 kcal/mol, ΔE +42.6 ± 0.6 kcal/mol  (loss of formaldehyde)
- C[C@]1(O)OC[C@]12C[C@@H]2F: activation energy 58.4 ± 0.7 kcal/mol, ΔE +18.3 ± 0.6 kcal/mol
- CC(=O)/C(=C\O)CCF: activation energy 63.5 ± 0.7 kcal/mol, ΔE -19.5 ± 0.6 kcal/mol
- CC(=O)C1(CO)C=C1.F: activation energy 82.6 ± 0.7 kcal/mol, ΔE +36.8 ± 0.6 kcal/mol  (loss of hydrogen fluoride)
- C=C=O.OC[C@H]1C[C@@H]1F: activation energy 98.4 ± 0.6 kcal/mol, ΔE +32.1 ± 0.6 kcal/mol  (loss of ketene)
- CC(=O)[C@@]1(F)C[C@H]1CO: activation energy 109.7 ± 0.6 kcal/mol, ΔE -1.5 ± 0.6 kcal/mol


Reactions of CC1CC(F)=C(S)C1=O
- C[C@H]1C[C@@]2(F)SC2=C1O: activation energy 60.2 ± 0.7 kcal/mol, ΔE +52.4 ± 0.6 kcal/mol
- C=C(F)C(=S)/C(O)=C\C: activation energy 66.9 ± 2.1 kcal/mol, ΔE +33.5 ± 0.6 kcal/mol
- CC1CC(=C=S)C1=O.F: activation energy 78.4 ± 0.7 kcal/mol, ΔE +38.3 ± 0.6 kcal/mol  (loss of hydrogen fluoride)
- CC1=C(O)C(S)=C(F)C1: activation energy 81.1 ± 0.6 kcal/mol, ΔE +17.0 ± 0.6 kcal/mol  ([1,3] hydrogen shift)
- CC(=C=O)C/C(F)=C/S: activation energy 86.2 ± 0.7 kcal/mol, ΔE +31.6 ± 0.6 kcal/mol
- CC/C=C(/F)C(S)=C=O: activation energy 100.6 ± 0.6 kcal/mol, ΔE +31.6 ± 0.6 kcal/mol
- CC1C=C(F)C(S)=C1O: activation energy 102.8 ± 0.6 kcal/mol, ΔE +16.1 ± 0.6 kcal/mol  ([1,5] hydrogen shift)
- CC1C=C=C(S)C1=O.F: activation energy 111.5 ± 0.6 kcal/mol, ΔE +72.2 ± 0.6 kcal/mol  (loss of hydrogen fluoride)


Reactions of C/C=C/C1C=C1.C[C@H](F)[C@H](N)F
- CC[C@H](N[C@H](F)[C@H](C)F)C1C=C1: activation energy 66.3 ± 0.8 kcal/mol, ΔE -15.0 ± 0.8 kcal/mol  (addition)
- CC[C@H](C1C=C1)[C@@](N)(F)[C@H](C)F: activation energy 90.3 ± 0.9 kcal/mol, ΔE -18.7 ± 0.8 kcal/mol  (addition)


Reactions of C#CCCP.PC1=NCC1
- P=C1CCN1/C=C/CCP: activation energy 29.5 ± 0.7 kcal/mol, ΔE -43.1 ± 0.7 kcal/mol  (addition)
- PCC/C=C/C1(P)CC=N1: activation energy 36.1 ± 0.7 kcal/mol, ΔE -37.4 ± 0.7 kcal/mol  (addition)
- C=C(CCP)C1(P)CC=N1: activation energy 40.0 ± 0.7 kcal/mol, ΔE -36.6 ± 0.7 kcal/mol  (addition)


Reactions of C/C(=C/CN=N)N=O
- C=CC(C)N=O.N#N: activation energy 12.9 ± 0.6 kcal/mol, ΔE -49.1 ± 0.6 kcal/mol  (loss of nitrogen)
- CC(/C=C\N=N)=[NH+]\[O-]: activation energy 34.0 ± 0.6 kcal/mol, ΔE -12.6 ± 0.6 kcal/mol  ([1,4] hydrogen shift)
- CC1=NOC1CN=N: activation energy 38.5 ± 0.6 kcal/mol, ΔE -3.7 ± 0.6 kcal/mol  (ring closure (ring of 4))
- C/C(CC=[N+]=N)=N/[O-]: activation energy 54.2 ± 2.1 kcal/mol, ΔE +22.9 ± 2.1 kcal/mol  ([1,2] hydrogen shift)
- CC1=NOC(N=N)C1: activation energy 54.6 ± 2.1 kcal/mol, ΔE -28.9 ± 0.6 kcal/mol
- C/C(=C/C=N/N)N=O: activation energy 58.4 ± 0.6 kcal/mol, ΔE -11.8 ± 0.6 kcal/mol  ([1,3] hydrogen shift)
- CC1(N=O)CC=NN1: activation energy 58.5 ± 0.6 kcal/mol, ΔE -22.9 ± 0.6 kcal/mol
- C=C(N=O)C1CN1N: activation energy 60.0 ± 0.6 kcal/mol, ΔE +17.3 ± 0.6 kcal/mol


Reactions of CC1=CC1(O)O.N1OC2=C(N2)O1
- C=C1[C@H]([C@@]23N[C@@H]2ONO3)C1(O)O: activation energy 3.0 ± 0.9 kcal/mol, ΔE -101.0 ± 0.8 kcal/mol  (addition)


Reactions of COCC1=NCOC=C1
- C=N/C(=C\C=O)COC: activation energy 19.6 ± 0.6 kcal/mol, ΔE +10.5 ± 0.6 kcal/mol  (ring opening)
- COCC1=CCOC=N1: activation energy 49.3 ± 0.6 kcal/mol, ΔE -1.4 ± 0.6 kcal/mol  ([1,5] hydrogen shift)
- COC[C@]12C[C@H]1OC=N2: activation energy 51.5 ± 0.6 kcal/mol, ΔE +7.2 ± 0.6 kcal/mol
- C=C1C=COCN1.C=O: activation energy 53.8 ± 0.7 kcal/mol, ΔE +13.7 ± 0.6 kcal/mol  (loss of formaldehyde)
- CO/C=C1\C=COCN1: activation energy 66.4 ± 0.7 kcal/mol, ΔE +6.2 ± 0.6 kcal/mol  ([1,3] hydrogen shift)
- COCC1=C[C@H]2O[C@H]2N1: activation energy 78.9 ± 0.7 kcal/mol, ΔE +12.6 ± 0.6 kcal/mol


Reactions of S=C(Cl)N1CO1
- ClC1=NCOS1: activation energy 24.2 ± 2.1 kcal/mol, ΔE -46.1 ± 0.4 kcal/mol  ([1,3] shift of a group)
- O=C/N=C(\S)Cl: activation energy 25.3 ± 2.1 kcal/mol, ΔE -60.6 ± 0.4 kcal/mol
- ClC1=NOCS1: activation energy 38.3 ± 0.5 kcal/mol, ΔE -26.0 ± 0.4 kcal/mol  ([1,3] shift of a group)
- ClC12OCN1S2: activation energy 41.3 ± 2.0 kcal/mol, ΔE -13.2 ± 0.4 kcal/mol


Reactions of CC(N)(F)OCl
- CC(=N)OCl.F: activation energy 43.6 ± 0.4 kcal/mol, ΔE +11.3 ± 0.4 kcal/mol  (loss of hydrogen fluoride)
- CC(=N)F.OCl: activation energy 46.0 ± 0.4 kcal/mol, ΔE +16.1 ± 0.4 kcal/mol
- C=C(N)OCl.F: activation energy 47.8 ± 0.4 kcal/mol, ΔE +24.5 ± 0.4 kcal/mol  (loss of hydrogen fluoride)
- C=C(N)F.OCl: activation energy 48.7 ± 0.4 kcal/mol, ΔE +27.7 ± 0.4 kcal/mol
- CC(=O)F.NCl: activation energy 50.2 ± 2.1 kcal/mol, ΔE -10.7 ± 0.4 kcal/mol
- C.N=C(F)OCl: activation energy 107.6 ± 0.4 kcal/mol, ΔE +21.6 ± 0.4 kcal/mol  (loss of methane)


Reactions of CC(C)COC(=O)OCC(N)=O
- CC(C)COC(=O)OCC(=N)O: activation energy 48.6 ± 0.8 kcal/mol, ΔE +12.0 ± 0.8 kcal/mol  ([1,3] hydrogen shift)
- C=C(C)C.NC(=O)COC(=O)O: activation energy 51.8 ± 0.8 kcal/mol, ΔE +13.8 ± 0.8 kcal/mol
- CC(C)COC1(O)OCC(=N)O1: activation energy 58.6 ± 0.8 kcal/mol, ΔE +25.4 ± 0.8 kcal/mol
- CC(C)COC(=O)O/C=C(\N)O: activation energy 65.4 ± 0.8 kcal/mol, ΔE +26.0 ± 0.8 kcal/mol  ([1,3] hydrogen shift)
- COC(=O)OCC(C)C.N=C=O: activation energy 94.8 ± 0.8 kcal/mol, ΔE +16.5 ± 0.8 kcal/mol  (loss of isocyanic acid)


Reactions of CC(F)(P)CCl.C[C@H]1B[C@H]1O
- CC[C@H](O)BC[C@@](F)(P)CCl: activation energy 13.8 ± 0.8 kcal/mol, ΔE -45.1 ± 0.8 kcal/mol
- CC[C@H](O)B[C@@H](Cl)[C@](C)(F)P: activation energy 14.3 ± 0.8 kcal/mol, ΔE -49.1 ± 0.8 kcal/mol


Reactions of [NH2+]=c1[nH]snc1[BH-]1C2=C(Cl)C12Cl
- NC1=C([BH-]2C3=C(Cl)C23Cl)N=[SH]#[N+]1: activation energy 52.9 ± 0.9 kcal/mol, ΔE +23.1 ± 0.9 kcal/mol  ([1,2] hydrogen shift)